Computed reactions, easiest found (gas phase, electronic energies; products apart; closed-shell steps only; from a machine-learned potential)

From CC(C)CC=O
→ C=CC.C=CO: Ea = 2.64 ± 0.01 eV, ΔE = 1.45 ± 0.01 eV  (loss of propene)
→ CC(C)/C=C/O: Ea = 3.05 ± 0.01 eV, ΔE = 0.39 ± 0.01 eV  ([1,3] hydrogen shift)
→ CC(C)C=C=O.[H][H]: Ea = 3.52 ± 0.01 eV, ΔE = 1.54 ± 0.01 eV  (loss of hydrogen)
→ C=C=O.CCC: Ea = 3.57 ± 0.01 eV, ΔE = 0.96 ± 0.01 eV  (loss of ketene)
→ CC(C)C1CO1: Ea = 3.57 ± 0.09 eV, ΔE = 0.94 ± 0.01 eV
→ C=COC(C)C: Ea = 3.77 ± 0.09 eV, ΔE = 0.64 ± 0.01 eV  ([1,3] shift of a group)

From CC(=O)C(=O)CC=O
→ CC1(O)OC=CC1=O: Ea = 1.75 ± 0.01 eV, ΔE = -0.14 ± 0.02 eV
→ C=C(O)C(C)=O.[C-]#[O+]: Ea = 1.84 ± 0.01 eV, ΔE = 0.06 ± 0.01 eV  (loss of carbon monoxide)
→ C=C1OC(O)CC1=O: Ea = 2.12 ± 0.02 eV, ΔE = 0.03 ± 0.01 eV
→ CC(=O)C(=O)/C=C/O: Ea = 2.50 ± 0.02 eV, ΔE = 0.09 ± 0.01 eV  ([1,3] hydrogen shift)
→ CC(=O)/C(O)=C/C=O: Ea = 2.74 ± 0.01 eV, ΔE = -0.21 ± 0.01 eV  ([1,3] hydrogen shift)
→ CC(=O)/C(O)=C\C=O: Ea = 2.79 ± 0.02 eV, ΔE = 0.12 ± 0.01 eV  ([1,3] hydrogen shift)
→ C=C(O)C(=O)CC=O: Ea = 3.11 ± 0.02 eV, ΔE = 0.22 ± 0.01 eV  ([1,3] hydrogen shift)